Easiest reactions found, calculated (gas phase, electronic energies; products apart)

From CP(C)C1CCCC1=O
  C=PC.OC1=CCCC1   energy change 181 ± 3 kJ/mol, barrier 206 ± 3 kJ/mol
  CP(C)OC1=CCCC1   energy change 27 ± 3 kJ/mol, barrier 242 ± 3 kJ/mol
  CP(C)C1=C(O)CCC1   energy change 28 ± 3 kJ/mol, barrier 305 ± 3 kJ/mol
  CCCC(=C=O)P(C)C   energy change 74 ± 3 kJ/mol, barrier 344 ± 3 kJ/mol
  CP1C[C@]2(O)CCC[C@H]12   energy change 53 ± 3 kJ/mol, barrier 368 ± 3 kJ/mol
  CP(C)CCCC=C=O   energy change 100 ± 3 kJ/mol, barrier 370 ± 3 kJ/mol
  C=CCC(C=O)P(C)C   energy change 101 ± 3 kJ/mol, barrier 381 ± 3 kJ/mol
  C=CC/C(O)=C\P(C)C   energy change 113 ± 3 kJ/mol, barrier 386 ± 9 kJ/mol
  C=PC.O=C1CCCC1   energy change 133 ± 3 kJ/mol, barrier 388 ± 3 kJ/mol
  C=CC(C(=C)O)P(C)C   energy change 121 ± 3 kJ/mol, barrier 395 ± 9 kJ/mol